Calculated relative energies of isomers, kcal/mol (gas phase, no zero-point energy; best shapes found; machine-learned potential)

| isomer | energy |
|---|---|
| O=S1C2C=[NH+][BH2-]N21 | 0.0 |
| B/[N+](=C/C=N)S[O-] | 22.8 ± 2.1 |
| Bn1cc[nH]os1 | 35.5 ± 0.5 |
| O=[NH+]/C=C\N1[BH2-]S1 | 36.7 ± 0.5 |

| isomer | energy |
|---|---|
| C=NO/C(C)=N\C | 0.0 |
| CC1=NC[NH+]([O-])C1 | 9.9 ± 0.5 |
| C=NC1(C)CNO1 | 16.6 ± 0.5 |

| isomer | energy |
|---|---|
| O=C(O)C1(O)C=CN=C1 | 0.0 |
| O=C1O[C@H]2NC=C[C@@]12O | 3.6 ± 0.6 |
| O=C1O[C@H]2N=CC[C@@]12O | 3.6 ± 0.6 |
| O=C1OC=NCC=C1O | 3.9 ± 0.6 |
| O=C1OC=N[C@H]2C[C@@]12O | 7.3 ± 0.6 |
| O=C1CC=NCOC1=O | 8.1 ± 0.6 |
| O=C=C(O)C/C=N\C=O | 31.5 ± 0.6 |

| isomer | energy |
|---|---|
| C[C@](F)(Cl)[C@@H](N)Cl | 0.0 |
| CC(F)C(N)(Cl)Cl | 3.2 ± 0.5 |
| CC(N)C(F)(Cl)Cl | 5.9 ± 0.5 |

| isomer | energy |
|---|---|
| C=C(C)N(CC)SC(=O)NC | 0.0 |
| CC/N=C(\C)COC(=S)NC | 1.9 ± 0.8 |
| CC[N+](S/C([O-])=N/C)=C(C)C | 24.9 ± 0.8 |

| isomer | energy |
|---|---|
| C=[N+](C)/C(C#N)=C\[O-] | 0.0 |
| CN1[C]/C(=C/O)N=C1 | 8.9 ± 2.1 |
| Cn1c[nH+][c-]c1C=O | 13.2 ± 2.1 |
| CN1CN=C=C1C=O | 46.9 ± 2.1 |